Calculated reaction path (gas phase, no zero-point energy; ±0.7 kcal/mol)

CSSC(O)C(C)(C)CS → CC(C)(C=O)CS.CSS

24
reactant, positions in Å
C -3.74 1.36 -0.56
S -2.64 1.30 0.87
S -0.86 1.88 0.07
C -0.19 0.31 -0.64
O 0.29 0.58 -1.93
C 0.95 -0.31 0.18
C 0.43 -0.68 1.56
C 2.12 0.66 0.30
C 1.36 -1.57 -0.60
S 2.66 -2.59 0.15
H -3.42 0.65 -1.32
H -4.73 1.09 -0.20
H -3.76 2.37 -0.97
H -1.05 -0.37 -0.65
H -0.38 1.08 -2.40
H 0.09 0.21 2.10
H -0.41 -1.38 1.50
H 1.22 -1.14 2.15
H 2.95 0.17 0.81
H 1.84 1.54 0.88
H 2.46 0.98 -0.69
H 1.76 -1.29 -1.57
H 0.49 -2.20 -0.78
H 1.91 -3.14 1.12

24
transition state, 46 kcal/mol above the reactant
C -3.71 1.53 -1.49
S -3.13 1.66 0.21
S -1.41 2.77 -0.01
C -0.10 0.28 -0.19
O 0.02 0.74 -1.38
C 1.03 -0.50 0.40
C 0.66 -0.89 1.82
C 2.27 0.39 0.38
C 1.22 -1.74 -0.51
S 2.59 -2.83 -0.03
H -3.02 0.96 -2.11
H -4.67 1.01 -1.46
H -3.85 2.52 -1.90
H -1.06 0.39 0.32
H -0.67 1.53 -1.36
H 0.41 -0.01 2.41
H -0.20 -1.57 1.84
H 1.50 -1.38 2.31
H 3.11 -0.16 0.81
H 2.10 1.29 0.96
H 2.53 0.68 -0.64
H 1.46 -1.42 -1.52
H 0.30 -2.33 -0.55
H 1.99 -3.40 1.02

24
product, 9 kcal/mol relative to the reactant
C -3.89 0.75 -0.66
S -2.79 1.67 0.44
S -2.19 3.22 -0.76
C 0.56 0.86 -0.38
O 0.26 1.00 -1.54
C 1.23 -0.36 0.21
C 0.31 -0.91 1.30
C 2.54 0.12 0.84
C 1.47 -1.37 -0.91
S 2.29 -2.91 -0.41
H -3.33 0.30 -1.47
H -4.34 -0.04 -0.05
H -4.66 1.40 -1.04
H 0.34 1.66 0.35
H -1.20 2.58 -1.41
H 0.04 -0.13 2.01
H -0.61 -1.30 0.87
H 0.82 -1.70 1.85
H 3.06 -0.72 1.30
H 2.35 0.87 1.60
H 3.21 0.55 0.08
H 2.12 -0.94 -1.67
H 0.53 -1.62 -1.40
H 1.24 -3.47 0.20

Bond lengths, start to saddle to product (Å; atoms in order): S3-C4 1.85, 2.82, 3.64; O5-H15 0.96, 1.05, 2.15; S3-H15 2.64, 1.98, 1.35